Computed reactant, transition state and product (gas phase, no zero-point energy; ±0.6 kcal/mol)

O=C(Cl)CO.O=[N+]=O → O=[N+]([O-])Cl.[O+]#CCO (halogen transfer)

Start (Å)
C 0.793 -1.482 0.117
C 0.054 -0.232 0.530
O -0.295 0.654 -0.199
Cl -0.291 -0.171 2.240
O 0.964 -1.566 -1.258
H 1.722 -1.514 0.693
H 0.186 -2.326 0.450
H 1.767 -1.113 -1.519
O -2.228 2.111 -1.218
N -1.679 2.613 -0.383
O -1.162 3.164 0.442

Saddle point (Å), 11.5 kcal/mol above the start
C 0.786 -1.391 -0.438
C 0.106 -0.045 -0.604
O -0.266 0.732 -1.346
Cl -0.251 0.463 1.501
O 1.061 -1.925 -1.674
H 1.643 -1.222 0.219
H 0.061 -2.012 0.087
H 1.935 -1.663 -1.977
O -2.133 2.204 0.351
N -1.620 2.235 1.382
O -1.491 2.760 2.395

Product (Å), 10.0 kcal/mol from the start
C 0.730 -1.337 -0.572
C 0.078 -0.031 -0.988
O -0.379 0.823 -1.543
Cl -0.127 0.603 1.707
O 1.003 -2.046 -1.715
H 1.577 -1.061 0.060
H -0.027 -1.840 0.031
H 1.906 -1.894 -2.014
O -1.882 2.253 0.566
N -1.457 2.099 1.653
O -1.592 2.572 2.711

Bond lengths, start to saddle to product (Å; atoms in order): C2–Cl4 1.75, 2.19, 2.78; Cl4–N10 4.07, 2.24, 2.00